Calculated reactions (gas phase, no zero-point energy; closed-shell steps only)

product, barrier (kJ/mol)

Reactions of CC1(C)CO/C(=N\CO)O1
C=O.CC1(C)COC(=N)O1	198 ± 3  (loss of formaldehyde)
C=C(C)COC(=O)NCO	247 ± 3


Reactions of C[C@@H]1NC(=O)[C@@H]1Br
C/C=C\Br.N=C=O	215 ± 2  (retro-[2+2] cycloaddition)
C/C=[NH+]\C([O-])=C\Br	216 ± 2  (ring opening)
C[C@@H]1N=C(O)[C@@H]1Br	267 ± 2  ([1,3] hydrogen shift)
CC(N)C(Br)=C=O	337 ± 2
CC1NC(O)=C1Br	366 ± 2  ([1,3] hydrogen shift)
CC(CBr)N=C=O	415 ± 2


Reactions of CC(C)(C[SiH3])CCO
C=CC(C)(C)C[SiH3].O	302 ± 2  (loss of water)
CCC(C)(C)C[SiH2]O	306 ± 2
C=O.CC(C)(C)C[SiH3]	383 ± 2  (loss of formaldehyde)
CC1(C)CC1O.C[SiH3]	414 ± 9
C.C/C(=C\[SiH3])CCO	445 ± 2  (loss of methane)
C=C(C)CCO.C[SiH3]	446 ± 2